Calculated reaction path (gas phase, electronic energies; ±0.03 eV)

CNN1CC1OC(N)=O → CNN(CC=O)C(N)=O

Start (Å)
C 0.28 2.65 0.31
N 0.60 1.60 1.27
N -0.13 0.41 0.87
C 0.50 -0.81 1.44
C 0.71 -0.42 0.03
O 0.15 -0.96 -1.13
C -0.81 -1.92 -1.07
N -1.26 -2.15 -2.33
O -1.17 -2.52 -0.09
H -0.79 2.78 0.16
H 0.73 2.39 -0.65
H 0.72 3.58 0.65
H 0.18 1.85 2.16
H 1.34 -0.65 2.09
H -0.20 -1.59 1.70
H 1.67 -0.00 -0.22
H -1.07 -1.47 -3.05
H -2.08 -2.72 -2.41

Saddle point (Å), 1.71 eV above the start
C -0.12 2.09 -0.20
N 0.05 1.17 0.92
N 0.16 -0.17 0.52
C 1.07 -1.05 1.29
C 1.32 -0.84 -0.16
O 0.69 -1.67 -0.99
C -0.89 -1.21 -0.28
N -1.50 -0.49 -1.32
O -1.45 -2.02 0.41
H -1.03 1.91 -0.78
H 0.74 2.01 -0.85
H -0.14 3.10 0.22
H -0.75 1.21 1.55
H 1.65 -0.48 2.00
H 0.62 -1.98 1.60
H 2.14 -0.22 -0.50
H -0.87 -0.35 -2.09
H -2.32 -1.00 -1.62

Product (Å), -0.87 eV from the start
C 0.25 2.19 0.00
N 0.01 1.06 0.88
N 0.01 -0.17 0.20
C 1.05 -1.10 0.59
C 1.54 -1.93 -0.58
O 2.26 -2.88 -0.44
C -1.16 -0.75 -0.23
N -2.25 0.09 -0.33
O -1.22 -1.94 -0.48
H -0.45 2.27 -0.84
H 1.26 2.11 -0.40
H 0.19 3.10 0.60
H -0.87 1.16 1.38
H 1.88 -0.51 0.96
H 0.74 -1.79 1.38
H 1.24 -1.58 -1.58
H -2.09 1.05 -0.57
H -3.02 -0.34 -0.82

Changing bonds at start, saddle and product (Å; atoms numbered as listed): N3-C5 1.44, 1.50, 2.46; O6-C7 1.36, 1.79, 4.04; N3-C7 3.11, 1.68, 1.38